Computed reactions and barriers (gas phase, electronic energies; reactants and products apart; closed-shell steps only)

CC[NH:1][CH2:2][CH2:3]S → CC[NH2:1].S[CH:3]=[CH2:2] (fragmentation): broken N1-C2, C3-H4; formed N1-H4; energy change +0.84 ± 0.02 eV   Ea = 2.74 ± 0.02 eV

SCC[NH:3][CH2:2][CH3:1] → SCC[NH2:3].[CH2:1]=[CH2:2] (loss of ethylene): broken C1-H4, C2-N3; formed N3-H4; energy change +0.90 ± 0.02 eV   Ea = 3.16 ± 0.02 eV

CCN[CH2:1][CH2:2][SH:3] → CCN[CH3:1].[CH2:2]=[S:3] (fragmentation): broken C1-C2, S3-H4; formed C1-H4; energy change +1.26 ± 0.02 eV   Ea = 3.25 ± 0.02 eV

CCNC[CH2:1][SH:2] → CCNC[CH:1]=[S:2].[H:3][H:4] (loss of hydrogen): broken C1-H3, S2-H4; formed H3-H4; energy change +1.58 ± 0.02 eV   Ea = 3.55 ± 0.02 eV

SCC[NH:3][CH2:2][CH3:1] → SCC[N:3]=[CH2:2].[CH4:1] (loss of methane): broken C1-C2, N3-H4; formed C1-H4; energy change +0.71 ± 0.02 eV   Ea = 3.76 ± 0.09 eV

C[CH2:1][NH:2]CCS → C/[CH:1]=[N:2]/CCS.[H:3][H:4] (loss of hydrogen): broken C1-H3, N2-H4; formed H3-H4; energy change +1.15 ± 0.02 eV   Ea = 4.45 ± 0.02 eV

N[C:1]#C/N=C\[CH:2]1CC[S:3]1 → N[C:1]1=C=N/C=[CH:2]\CC[S:3]1 ([1,5] shift of a group): broken C2-S3; formed C1-S3; energy change -0.76 ± 0.03 eV   Ea = 1.57 ± 0.03 eV

N[C:1]#C/N=C\[CH:2]1SC[CH2:3]1 → N[C:1]1=C=N/C=[CH:2]/SC[CH2:3]1 ([1,5] shift of a group): broken C2-C3; formed C1-C3; energy change +0.52 ± 0.03 eV   Ea = 2.68 ± 0.03 eV

ClCC1(Cl)C[O:4]1.FC1=[O+:3][CH2:2][BH-:1]1Cl → FC([B-:1](Cl)([CH3:2])[O+:4]1CC1(Cl)CCl)=[O:3] (two become one): broken B1-H5, C2-O3; formed B1-O4, C2-H5; energy change -2.61 ± 0.04 eV   Ea = 0.80 ± 0.04 eV

CC(=C1[CH2:3][CH2:4]1)[S:1][SH:2] → CC(C(=[CH2:3])[CH2:4][SH:2])=[S:1] (rearrangement): broken S1-S2, C3-C4; formed S2-C4; energy change -0.75 ± 0.02 eV   Ea = 1.96 ± 0.02 eV

CC([S:1][SH:2])=[C:3]1CC1 → CC(=[S:1])[C:3]1([SH:2])CC1 ([1,3] shift of a group): broken S1-S2; formed S2-C3; energy change -0.42 ± 0.02 eV   Ea = 2.44 ± 0.02 eV

C[C:1]([S:2][SH:3])=[C:4]1CC1 → C[CH:1]1[S:2](=[S:3])[C:4]12CC2 (rearrangement): broken S3-H5; formed C1-H5, S2-C4; energy change +0.35 ± 0.02 eV   Ea = 2.51 ± 0.09 eV

C[C:1]([S:2]S)=[C:3]1C[CH2:4]1 → C[C:1]#[C:3]C[CH2:4][S:2]S (rearrangement): broken C1-S2, C3-C4; formed S2-C4; energy change -0.22 ± 0.02 eV   Ea = 2.59 ± 0.09 eV

B[C@@](C)(C(C)=C=C)[C@H:1]([CH3:2])[NH2:3] → BC(C)(C(C)=C=C)[CH:1]=[NH:3].[CH4:2] (loss of methane): broken C1-C2, N3-H4; formed C2-H4; energy change +0.60 ± 0.03 eV   Ea = 3.61 ± 0.09 eV

O/C=C1\C=C2[CH2:1][O:2][CH:3]1[S:4]2 → [OH+]=C/C(=C/C(=[CH2:1])[S-:4])[CH:3]=[O:2] (rearrangement): broken C1-O2, C3-S4; energy change -1.16 ± 0.09 eV   Ea = 0.86 ± 0.03 eV

C(=C1/[CH:2]=C2CO[CH:3]1[S:4]2)/[OH:1] → C(C1=[CH:3]OCC(=[S:4])[CH2:2]1)=[O:1] (rearrangement): broken O1-H5, C3-S4; formed C2-H5; energy change -2.75 ± 0.03 eV   Ea = 0.92 ± 0.03 eV

O/C=C1/C2O[CH2:3][C:2](=[CH:1]1)S2 → O/C=C1/[C@@H]2O[CH2:3][C@H:1]1[C:2]S2 ([1,2] shift of a group): broken C2-C3; formed C1-C3; energy change -0.36 ± 0.03 eV   Ea = 0.96 ± 0.03 eV